Calculated reactions (gas phase, no zero-point energy; closed-shell steps only; from a machine-learned potential)

# CCOC(S)N(C)C

| product | barrier (kcal/mol) |
|---|---|
| CCOC([S-])[NH+](C)C | 27.1 ± 0.6 |
| C=C.CN(C)C(O)S | 72.3 ± 0.6 |
| C/N=C/S.CCOC | 95.1 ± 0.6 |

# COC(O)P(S)CCl

| product | barrier (kcal/mol) |
|---|---|
| CO.O=CP(S)CCl | 46.4 ± 0.6 |
| COC=O.SPCCl | 61.7 ± 0.6 |
| COC(O)CP(S)Cl | 70.8 ± 0.6 |
| COC(=O)P(S)CCl.[H][H] | 82.7 ± 0.6 |

# O/C=C1\SC=C1S

| product | barrier (kcal/mol) |
|---|---|
| OC=C=C(S)C=S | 33.9 ± 0.5 |
| O=CC1=C(S)CS1 | 70.2 ± 0.5 |

# CN(O)C1(C=O)CCS1

| product | barrier (kcal/mol) |
|---|---|
| C[N+](=O)/C(=C/[O-])CCS | 18.1 ± 0.6 |
| CN1O[C@H](O)[C@@]12CCS2 | 51.7 ± 0.7 |
| CN(O)/C(=C/O)CC=S | 51.9 ± 2.1 |
| CN1SCCC1(O)C=O | 52.2 ± 0.7 |
| C=NC1(C=O)CCS1.O | 80.0 ± 0.6 |

# CS/C(C)=C(\C)OC=O

| product | barrier (kcal/mol) |
|---|---|
| C=C=C(C)SC.O=CO | 61.9 ± 0.6 |
| C=C(SC)C(C)=O.C=O | 64.0 ± 0.7 |

# C/C=N/N(O)OCCl

| product | barrier (kcal/mol) |
|---|---|
| CC/N=N/O.O=CCl | 20.4 ± 0.6 |
| C=O.CC(Cl)/N=N/O | 23.3 ± 0.6 |
| CC(/N=N/O)OCCl | 30.3 ± 0.6 |
| C/C=N/N=O.OCCl | 30.8 ± 0.6 |
| C/C=N/NO.O=CCl | 34.8 ± 2.1 |